Easiest reactions found, calculated (gas phase, electronic energies; relative to separate molecules; products apart, ions in contact; closed-shell steps only)

Reactant: CC[C@@H]1C[C@@H]2C=NCN12
Product: C1=NCN=C1.C=CCC
Reaction energy: +28 ± 3 kJ/mol
Barrier: 241 ± 9 kJ/mol

Reactant: CC[C@@H]1C[C@@H]2C=NCN12
Product: CCC1CC2=C[N-]C[NH+]21
Reaction energy: +165 ± 3 kJ/mol
Barrier: 287 ± 3 kJ/mol

Reactant: CC[C@@H]1C[C@@H]2C=NCN12
Product: C=NCC1=NC(CC)C1
Reaction energy: +49 ± 3 kJ/mol
Barrier: 297 ± 3 kJ/mol

Reactant: CC[C@@H]1C[C@@H]2C=NCN12
Product: CC[C@@H]1C[C@@H]2[C]NCN12
Reaction energy: +133 ± 3 kJ/mol
Barrier: 316 ± 3 kJ/mol

Reactant: CC[C@@H]1C[C@@H]2C=NCN12
Product: C=N/C=C1/CC(CC)N1
Reaction energy: +40 ± 3 kJ/mol
Barrier: 345 ± 3 kJ/mol

Reactant: CC[C@@H]1C[C@@H]2C=NCN12
Product: C=N[C@@H]1C=N[C@H](CC)C1
Reaction energy: -36 ± 3 kJ/mol
Barrier: 380 ± 3 kJ/mol

* * *

Reactant: C=C(C)CSC.C[C@@H](N)[C@H](O)Br
Product: Br.CC(N)C=O.CSC=C(C)C
Reaction energy: +66 ± 4 kJ/mol
Barrier: 171 ± 4 kJ/mol

* * *

Reactant: CC(C)C(C=S)ON
Product: CC(C)[C@@H]1ON[C@H]1S
Reaction energy: +17 ± 2 kJ/mol
Barrier: 143 ± 2 kJ/mol

Reactant: CC(C)C(C=S)ON
Product: CC(C)/C(=C/S)ON
Reaction energy: -5 ± 2 kJ/mol
Barrier: 193 ± 2 kJ/mol

Reactant: CC(C)C(C=S)ON
Product: C=CC.NO/C=C/S
Reaction energy: +111 ± 2 kJ/mol
Barrier: 202 ± 2 kJ/mol

Reactant: CC(C)C(C=S)ON
Product: CC(C)C(=O)C=S.N
Reaction energy: -143 ± 2 kJ/mol
Barrier: 234 ± 2 kJ/mol

Reactant: CC(C)C(C=S)ON
Product: CC(C)/C(=C\S)ON
Reaction energy: -8 ± 2 kJ/mol
Barrier: 273 ± 2 kJ/mol

* * *

Reactant: C=NC(F)Br.NC(N)=C(F)Cl
Product: NC(=[NH2+])C(F)(Cl)C/N=C\F.[Br-]
Reaction energy: -189 ± 3 kJ/mol
Barrier: 24 ± 3 kJ/mol

Reactant: C=NC(F)Br.NC(N)=C(F)Cl
Product: NC(N)(C/N=C(\F)Br)C(F)Cl
Reaction energy: -126 ± 3 kJ/mol
Barrier: 170 ± 3 kJ/mol

Reactant: C=NC(F)Br.NC(N)=C(F)Cl
Product: NC(N)(C/N=C/F)C(F)(Cl)Br
Reaction energy: -112 ± 3 kJ/mol
Barrier: 171 ± 3 kJ/mol

* * *

Reactant: C=C(NF)OC.NC(F)=C=CO
Product: COC(=N)C/C(C=O)=C(/N)F.F
Reaction energy: -451 ± 4 kJ/mol
Barrier: 35 ± 4 kJ/mol

Reactant: C=C(NF)OC.NC(F)=C=CO
Product: COC(=N)C/C(=C\O)C(N)(F)F
Reaction energy: -487 ± 4 kJ/mol
Barrier: 55 ± 4 kJ/mol

Reactant: C=C(NF)OC.NC(F)=C=CO
Product: CO/C(C)=N\F.N=C(F)/C=C\O
Reaction energy: -219 ± 4 kJ/mol
Barrier: 67 ± 4 kJ/mol

* * *

Reactant: C[Si](C)(Cl)COC(F)(F)F
Product: C[Si](C)(CCl)OC(F)(F)F
Reaction energy: -24 ± 3 kJ/mol
Barrier: 203 ± 3 kJ/mol

Reactant: C[Si](C)(Cl)COC(F)(F)F
Product: CC[Si](C)(Cl)OC(F)(F)F
Reaction energy: -149 ± 3 kJ/mol
Barrier: 288 ± 3 kJ/mol

Reactant: C[Si](C)(Cl)COC(F)(F)F
Product: C=[Si](C)COC(F)(F)F.Cl
Reaction energy: +344 ± 3 kJ/mol
Barrier: 349 ± 3 kJ/mol